Calculated reactions, lowest barriers found (gas phase, no zero-point energy; products apart; closed-shell steps only)

COC1(C=N)N=C=CCS1
- C=CC#N.COC(=S)C=N: activation energy 11 ± 1 kcal/mol, ΔE -26 ± 1 kcal/mol  (retro-[4+2] cycloaddition)
- C=O.N=CC1=NC=CCS1: activation energy 43 ± 1 kcal/mol, ΔE -27 ± 1 kcal/mol  (loss of formaldehyde)
- C#C/N=C(/C=N)OC.C=S: activation energy 44 ± 1 kcal/mol, ΔE +24 ± 1 kcal/mol  (retro-[4+2] cycloaddition)
- CO/C(=C/N)S/C=C\C#N: activation energy 51 ± 1 kcal/mol, ΔE -34 ± 1 kcal/mol
- C=O.N/C=C1\N=C=CCS1: activation energy 56 ± 1 kcal/mol, ΔE +10 ± 1 kcal/mol  (loss of formaldehyde)
- C=O.N/C=C1/N=C=CCS1: activation energy 56 ± 1 kcal/mol, ΔE +10 ± 1 kcal/mol  (loss of formaldehyde)

CC1C=COC(=S)N1
- CC1C=COC(S)=N1: activation energy 36 ± 1 kcal/mol, ΔE +8 ± 1 kcal/mol  ([1,3] hydrogen shift)
- C/C=C/C=O.N=C=S: activation energy 51 ± 1 kcal/mol, ΔE +16 ± 1 kcal/mol  (retro-[4+2] cycloaddition)
- C/C=C\C=O.N=C=S: activation energy 54 ± 1 kcal/mol, ΔE +19 ± 1 kcal/mol  (retro-[4+2] cycloaddition)
- C[C@H]1NC(=S)[C@@H]1C=O: activation energy 61 ± 1 kcal/mol, ΔE +9 ± 1 kcal/mol  ([1,3] shift of a group)
- C=C/C=C\OC(=N)S: activation energy 62 ± 1 kcal/mol, ΔE +22 ± 1 kcal/mol
- CC(/C=C\O)N=C=S: activation energy 66 ± 1 kcal/mol, ΔE +7 ± 1 kcal/mol
- C/C(=C/C=O)NC=S: activation energy 72 ± 1 kcal/mol, ΔE -1 ± 1 kcal/mol

COC1CCC=C1C
- C=O.CC1=CCCC1: activation energy 49 ± 1 kcal/mol, ΔE +11 ± 1 kcal/mol  (loss of formaldehyde)
- CC1=CCC=C1.CO: activation energy 64 ± 1 kcal/mol, ΔE +13 ± 1 kcal/mol  (loss of methanol)
- CO[C@H]1CC[C@H]2C[C@H]21: activation energy 79 ± 2 kcal/mol, ΔE +9 ± 1 kcal/mol

CC(C)[C@H](F)O[C@H](C)O
- CC(C)C(O)F.CC=O: activation energy 49 ± 1 kcal/mol, ΔE +14 ± 1 kcal/mol  (loss of acetaldehyde)
- CC(C)=COC(C)O.F: activation energy 54 ± 1 kcal/mol, ΔE +19 ± 1 kcal/mol  (loss of hydrogen fluoride)
- C=COC(F)C(C)C.O: activation energy 71 ± 1 kcal/mol, ΔE +21 ± 1 kcal/mol  (loss of water)
- C.CC(C)C(F)OC=O: activation energy 89 ± 1 kcal/mol, ΔE +3 ± 1 kcal/mol  (loss of methane)

BNC(N)(F)OC(C)=N
- BNC(=N)F.CC(N)=O: activation energy 22 ± 1 kcal/mol, ΔE +1 ± 1 kcal/mol
- B/N=C(\N)OC(C)=N.F: activation energy 31 ± 1 kcal/mol, ΔE +19 ± 1 kcal/mol  (loss of hydrogen fluoride)
- B/N=C(/N)OC(C)=N.F: activation energy 36 ± 1 kcal/mol, ΔE +19 ± 1 kcal/mol  (loss of hydrogen fluoride)
- BNC(=N)OC(C)=N.F: activation energy 36 ± 1 kcal/mol, ΔE +11 ± 1 kcal/mol  (loss of hydrogen fluoride)
- B/N=C(\N)F.CC(=N)O: activation energy 43 ± 1 kcal/mol, ΔE +24 ± 1 kcal/mol
- [BH2-]=NC([NH3+])(F)OC(C)=N: activation energy 53 ± 1 kcal/mol, ΔE +37 ± 1 kcal/mol  ([1,3] hydrogen shift)

O=C(Br)C(Cl)N1CC1=S
- O=C(Br)/C=N/CC(=S)Cl: activation energy 34 ± 1 kcal/mol, ΔE -19 ± 1 kcal/mol
- O=C(Br)C(Cl)/N=C1\CS1: activation energy 35 ± 2 kcal/mol, ΔE -11 ± 1 kcal/mol  ([1,3] shift of a group)
- O=C(Br)/C(Cl)=N/CC=S: activation energy 47 ± 1 kcal/mol, ΔE -18 ± 1 kcal/mol
- O=C(Br)/C(Cl)=N\CC=S: activation energy 49 ± 1 kcal/mol, ΔE -13 ± 1 kcal/mol
- O=C(Br)C(Cl)/N=C\C=S: activation energy 56 ± 1 kcal/mol, ΔE -13 ± 1 kcal/mol
- O[C@]1(Br)SC2=CN2[C@@H]1Cl: activation energy 67 ± 1 kcal/mol, ΔE +44 ± 1 kcal/mol

CNCC(F)(Cl)OC
- CCl.CNCC(=O)F: activation energy 67 ± 1 kcal/mol, ΔE -4 ± 1 kcal/mol  (loss of chloromethane)
- CF.CNCC(=O)Cl: activation energy 77 ± 1 kcal/mol, ΔE +6 ± 1 kcal/mol  (loss of fluoromethane)
- C.CNC(Cl)C(=O)F: activation energy 83 ± 1 kcal/mol, ΔE -5 ± 1 kcal/mol  (loss of methane)
- CN/C=C(\F)Cl.CO: activation energy 91 ± 1 kcal/mol, ΔE +28 ± 1 kcal/mol  (loss of methanol)
- C=NC.COC(F)Cl: activation energy 109 ± 1 kcal/mol, ΔE +23 ± 1 kcal/mol

CC(S)CN(N)C#CS
- C[C@H]1CN(N)[C][C@H](S)S1: activation energy 28 ± 1 kcal/mol, ΔE -10 ± 1 kcal/mol
- C[C@H]1CN(N)[C@H]([C]S)S1: activation energy 29 ± 1 kcal/mol, ΔE +10 ± 1 kcal/mol
- CC(S)C[N+](N)=C=C[S-]: activation energy 40 ± 1 kcal/mol, ΔE +1 ± 1 kcal/mol  ([1,2] hydrogen shift)
- NN1[C][C@H](S)C[C@@H](S)C1: activation energy 56 ± 1 kcal/mol, ΔE -9 ± 1 kcal/mol